[1,5] hydrogen shift, calculated (gas phase, no zero-point energy; closed-shell steps only)

barrier, reaction energy in kcal/mol
N=C(NN)C1=C(Cl)N=CC1>>N=C(NN)C1=CCN=C1Cl  26.1 ± 0.7  -3.2 ± 0.7
COC(C(=S)CO)=C(C)C>>C=C(C)/C(OC)=C(\S)CO  28.1 ± 0.7  7.0 ± 0.7
CC/C=C(/O)C(=S)Cl>>C/C=C/C(O)=C(\S)Cl  28.1 ± 0.6  1.4 ± 0.6
PC1CC2=C1C=CC2>>PC1CC2=CCC=C21  29.5 ± 0.6  -0.4 ± 0.6
PC1CC2=C1C=CC2>>P[C@@H]1C[C@@H]2C=CC=C12  31.5 ± 0.6  -4.8 ± 0.6
CC1=CC(C)=C(O)CCC1>>CC1=CCCC(O)C(C)=C1  37.4 ± 0.4  4.8 ± 0.4
C/C(S)=C(/C#N)C#CF>>CC(=S)C(=C=N)C#CF  38.2 ± 0.6  21.2 ± 0.6
CC(=S)N(C)CS>>C/C(S)=[N+](/C)C[S-]  45.2 ± 0.5  33.6 ± 0.5
Cc1n[nH]cc1Cl>>CC1=C(Cl)CN=N1  54.1 ± 0.5  24.9 ± 0.5
[BH3-][N+]#C/C=C\CCl>>[BH3-][NH+]=C=C/C=C/Cl  63.0 ± 0.5  21.9 ± 0.5
C=C(C)CC1=NC(O)=CC1>>C=C(C)/C=C1\CCC(O)=N1  72.9 ± 0.8  -7.9 ± 0.7
CC1C=C(O)OCN1>>CC1C=C([O-])OC[NH2+]1  77.5 ± 0.6  31.0 ± 0.6
O=[N+]([O-])C1=CCC1>>[O-]/[N+](O)=C1\C=CC1  79.3 ± 0.5  12.6 ± 0.5
COC(=O)C1=CCC1>>CO/C(O)=C1\C=CC1  83.7 ± 0.3  30.2 ± 0.3
C/C(S)=C(/C#N)C#CF>>C=C(S)C(=C=N)C#CF  94.7 ± 0.7  28.2 ± 0.6